Calculated start, saddle point and product (electronic energies, gas phase; ±6 kJ/mol)

NC1=C2CCOC2ON1 → N=C(N)C1CCOC1=O

17
reactant, positions in Å
N -2.256 0.938 -0.255
C -1.036 0.430 -0.648
C -0.259 -0.530 -0.132
C 0.093 -0.838 1.282
C 1.476 -0.164 1.306
O 2.034 -0.350 -0.003
C 0.996 -0.563 -0.936
O 0.850 0.470 -1.911
N -0.466 1.045 -1.781
H -2.579 0.593 0.633
H -2.321 1.940 -0.338
H 0.175 -1.908 1.479
H -0.590 -0.398 2.007
H 2.173 -0.603 2.016
H 1.364 0.902 1.517
H 1.257 -1.472 -1.482
H -0.945 0.780 -2.638

17
transition state, 141 kJ/mol above the reactant
N -2.253 0.849 -0.106
C -1.112 0.525 -0.817
C -0.205 -0.416 -0.353
C -0.035 -0.946 1.028
C 1.301 -0.275 1.387
O 2.043 -0.199 0.168
C 1.153 -0.325 -0.945
O 1.278 0.589 -1.926
N -0.832 1.290 -1.882
H -2.204 0.736 0.893
H -2.656 1.724 -0.395
H 0.057 -2.033 1.033
H -0.844 -0.679 1.706
H 1.889 -0.841 2.106
H 1.128 0.730 1.778
H 1.404 -1.294 -1.432
H -0.406 0.761 -2.634

17
product, -284 kJ/mol relative to the reactant
N -2.370 -0.128 -0.485
C -1.176 0.308 -1.037
C 0.035 -0.330 -0.383
C 0.103 -0.198 1.139
C 1.599 -0.316 1.393
O 2.226 0.250 0.233
C 1.376 0.237 -0.820
O 1.705 0.616 -1.906
N -1.190 1.097 -2.030
H -2.377 -0.312 0.503
H -3.164 0.403 -0.806
H -0.459 -0.959 1.674
H -0.254 0.787 1.441
H 1.917 -1.355 1.483
H 1.945 0.243 2.256
H 0.041 -1.389 -0.661
H -0.249 1.243 -2.384

Changing bonds at start, saddle and product (Å; atoms numbered as listed): C7–H16 1.09, 1.11, 2.11; O8–N9 1.44, 2.22, 2.94; C3–H16 2.24, 2.13, 1.09